Isomers, calculated energies in kcal/mol (electronic energies, gas phase; best shapes found; ±0.5 kcal/mol)

N#CCCN=C=S  0.0
N=C=CCN=C=S  25.8
N=C1CC1N=C=S  40.2
C=C=NC(=S)N=C  45.2